Calculated reactions (electronic energies, gas phase; from a machine-learned potential)

{"reactant": "C=CC(=O)Cc1ccc(C)cc1", "reactions_kj_mol": [{"product": "CC1=C[C@H]2C3=C[C@@H]1C[C@@H]2C(=O)C3", "barrier": 219, "error": 2}, {"product": "C=C/C(O)=C/c1ccc(C)cc1", "barrier": 284, "error": 2, "type": "[1,3] hydrogen shift"}, {"product": "CC1=C[C@H]2C[C@@H]3C(=O)CC2=C[C@H]13", "barrier": 305, "error": 2}]}
{"reactant": "O=C(O)CC(=O)S", "reactions_kj_mol": [{"product": "C=C(O)S.O=C=O", "barrier": 125, "error": 2, "type": "loss of carbon dioxide"}, {"product": "C=C(O)O.O=C=S", "barrier": 130, "error": 2}, {"product": "O=C(O)CC(O)=S", "barrier": 135, "error": 2, "type": "[1,3] hydrogen shift"}, {"product": "O=C1CC(O)(O)S1", "barrier": 162, "error": 2}, {"product": "O.O=C1CC(=O)S1", "barrier": 200, "error": 2, "type": "loss of water"}, {"product": "O=C=CC(=O)O.S", "barrier": 255, "error": 2, "type": "loss of hydrogen sulfide"}, {"product": "O=C(O)/C=C(/O)S", "barrier": 260, "error": 2, "type": "[1,3] hydrogen shift"}, {"product": "CC(=O)O.O=C=S", "barrier": 293, "error": 2, "type": "loss of acetic acid"}]}
{"reactant": "CC(=O)C(=O)O", "reactions_kj_mol": [{"product": "CC1(O)OC1=O", "barrier": 150, "error": 1}, {"product": "CC(=O)O.[C-]#[O+]", "barrier": 248, "error": 1, "type": "loss of carbon monoxide"}, {"product": "C=C(O)C(=O)O", "barrier": 311, "error": 1, "type": "[1,3] hydrogen shift"}, {"product": "CC=O.O=C=O", "barrier": 332, "error": 1, "type": "loss of acetaldehyde"}]}
{"reactant": "C[Si](C)(C)C(=O)C[N+](=O)[O-]", "reactions_kj_mol": [{"product": "C=[N+]([O-])O[Si](C)(C)C.[C-]#[O+]", "barrier": 122, "error": 3, "type": "loss of carbon monoxide"}, {"product": "C=[N+]([O-])OC(=O)[Si](C)(C)C", "barrier": 155, "error": 3, "type": "[1,3] shift of a group"}, {"product": "C[Si](C)(C)C(=O)/C=[N+](/[O-])O", "barrier": 242, "error": 3, "type": "[1,3] hydrogen shift"}, {"product": "C=C=O.C[Si](C)(C)ON=O", "barrier": 260, "error": 3, "type": "loss of ketene"}]}